Easiest reactions found, calculated (gas phase, no zero-point energy; reactants and products apart; closed-shell steps only; from a machine-learned potential)

From CC(C)=CC(=N)Br
  Br.C=C(C)C=C=N   Ea = 43.1 ± 0.5 kcal/mol   energy change +29.8 ± 0.5 kcal/mol  (loss of hydrogen bromide)
  C=C(C)/C=C(\N)Br   Ea = 47.7 ± 0.5 kcal/mol   energy change +8.3 ± 0.5 kcal/mol  ([1,5] hydrogen shift)

From CC[SiH2]CB(C)C
  CBC[SiH](C)CC   Ea = 41.5 ± 0.5 kcal/mol   energy change +0.8 ± 0.5 kcal/mol
  C[SiH2]CCB(C)C   Ea = 55.8 ± 0.5 kcal/mol   energy change +4.9 ± 0.5 kcal/mol
  C[SiH2]C(C)B(C)C   Ea = 81.6 ± 0.5 kcal/mol   energy change +0.5 ± 0.5 kcal/mol
  CB(C)C.CC=[SiH2]   Ea = 94.5 ± 0.5 kcal/mol   energy change +54.5 ± 0.5 kcal/mol

From C[C@H]1[C@H]2C[C@@]12PS
  C=C[C@H](C)[C@@H]1PS1   Ea = 43.2 ± 0.5 kcal/mol   energy change -26.2 ± 0.5 kcal/mol
  C=C(/C=C/C)PS   Ea = 43.6 ± 0.5 kcal/mol   energy change -25.0 ± 0.5 kcal/mol
  C/C=C\CC#[PH]S   Ea = 45.4 ± 0.5 kcal/mol   energy change +31.3 ± 0.5 kcal/mol
  C=C/C(=C\C)PS   Ea = 45.6 ± 0.5 kcal/mol   energy change -23.3 ± 0.5 kcal/mol
  CCC1C/C1=P\S   Ea = 63.0 ± 0.5 kcal/mol   energy change -13.0 ± 0.5 kcal/mol

From C/C=C\OC=N.OB1C=CCO1
  C[C@H](COC=N)[C@H]1C=COB1O   Ea = 44.6 ± 0.9 kcal/mol   energy change -19.2 ± 0.8 kcal/mol  (addition)

From NC1=CCBC1=O
  C=C/C(N)=C1/BO1   Ea = 57.3 ± 0.5 kcal/mol   energy change +14.8 ± 0.5 kcal/mol  ([1,5] shift of a group)
  NC1=CCC12BO2   Ea = 62.0 ± 0.5 kcal/mol   energy change +14.9 ± 0.5 kcal/mol
  N=C1CCBC1=O   Ea = 77.4 ± 0.5 kcal/mol   energy change +7.6 ± 0.5 kcal/mol  ([1,3] hydrogen shift)
  NC12CCB1C2=O   Ea = 79.9 ± 2.1 kcal/mol   energy change +35.7 ± 0.5 kcal/mol
  NC1=CCB=C1O   Ea = 92.3 ± 2.1 kcal/mol   energy change +45.6 ± 0.5 kcal/mol  ([1,3] hydrogen shift)

From C#CN(O)/C(C)=N/C
  C/N=C1\CC[C]N1O   Ea = 50.7 ± 0.6 kcal/mol   energy change -11.1 ± 0.6 kcal/mol
  C=NC1(C)C(=C)N1O   Ea = 66.7 ± 0.6 kcal/mol   energy change +4.3 ± 0.6 kcal/mol
  C#CN=O.C/C=N\C   Ea = 118.9 ± 0.6 kcal/mol   energy change +40.5 ± 0.6 kcal/mol

From O[C@H]1[C@H]2OC[C@@H]1O2
  [CH]OC(C=O)CO   Ea = 50.5 ± 0.3 kcal/mol   energy change +44.4 ± 0.3 kcal/mol
  O=CCO/C=C/O   Ea = 54.3 ± 0.3 kcal/mol   energy change -0.6 ± 0.3 kcal/mol
  O=COC/C=C/O   Ea = 55.7 ± 0.3 kcal/mol   energy change -27.0 ± 0.3 kcal/mol
  O=CCC(O)C=O   Ea = 68.6 ± 0.3 kcal/mol   energy change -25.3 ± 0.3 kcal/mol
  O=CC1OCCO1   Ea = 82.0 ± 0.3 kcal/mol   energy change -13.7 ± 0.3 kcal/mol

From C=CN1OC1O
  C/C=N\OC=O   Ea = 26.3 ± 0.4 kcal/mol   energy change -31.1 ± 0.4 kcal/mol
  C/C=N\C(=O)O   Ea = 28.5 ± 2.0 kcal/mol   energy change -71.0 ± 0.4 kcal/mol
  OC1N=CCO1   Ea = 29.0 ± 2.0 kcal/mol   energy change -52.6 ± 0.4 kcal/mol  ([1,3] shift of a group)
  C1=NC1.O=CO   Ea = 29.2 ± 2.0 kcal/mol   energy change -17.2 ± 0.4 kcal/mol  (loss of formic acid)
  C=C=NC(O)O   Ea = 34.7 ± 2.0 kcal/mol   energy change -36.5 ± 0.4 kcal/mol
  O=C/N=C\CO   Ea = 43.7 ± 0.4 kcal/mol   energy change -47.1 ± 0.4 kcal/mol
  C=CN(O)C=O   Ea = 46.9 ± 0.5 kcal/mol   energy change -23.0 ± 0.4 kcal/mol

From C=CC(C#CN(C)C=O)CC
  C/C=C/C#CN(C)C=O.C=C   Ea = 56.7 ± 0.8 kcal/mol   energy change +21.6 ± 0.8 kcal/mol  (loss of ethylene)
  C=C/C(=C\[C]N(C)C=O)CC   Ea = 60.2 ± 0.8 kcal/mol   energy change +15.6 ± 0.8 kcal/mol  ([1,2] hydrogen shift)
  C=CC(CC)C(C)=C=NC=O   Ea = 81.9 ± 2.2 kcal/mol   energy change -7.8 ± 0.8 kcal/mol  ([1,3] shift of a group)

From CC(=O)C1CO1.CCC1=C(F)S1
  CCC(=S)[C@]1(F)C[C@@H](C(C)=O)O1   Ea = 45.5 ± 0.8 kcal/mol   energy change -75.9 ± 0.8 kcal/mol

From C=C[C@H]1CC(=O)[C@@](C)(N)[C@@H]1C
  C=CC(C)(N)C(=O)C/C=C\C   Ea = 78.5 ± 0.8 kcal/mol   energy change +20.5 ± 0.8 kcal/mol

From C=CC(=O)CSSC
  C=S.CSCC=C=O   Ea = 60.4 ± 0.6 kcal/mol   energy change +37.4 ± 0.6 kcal/mol
  C=CC(=O)C=S.CS   Ea = 60.9 ± 0.6 kcal/mol   energy change +30.0 ± 0.6 kcal/mol  (loss of methanethiol)
  C=C/C(O)=C\SSC   Ea = 63.1 ± 0.6 kcal/mol   energy change +6.2 ± 0.6 kcal/mol  ([1,3] hydrogen shift)
  C/C=C([O-])\C=[S+]\SC   Ea = 71.0 ± 2.1 kcal/mol   energy change +39.4 ± 0.6 kcal/mol  ([1,4] hydrogen shift)
  C=CC(=O)CS.C=S   Ea = 72.4 ± 0.6 kcal/mol   energy change +32.2 ± 0.6 kcal/mol